Substituent effects on [R]C#C with hydrogen sulfide (addition), computed (electronic energies, gas phase; relative to separate molecules; closed-shell steps only; lowest routes found)

R = 2-furyl: C#Cc1ccco1.S → S/C=C/c1ccco1

barrier, reaction energy (kJ/mol)
2-thienyl: 227 ± 3, -146 ± 2
H: 223 ± 1, -147 ± 1
4-chlorophenyl: 229 ± 3, -142 ± 3
hydroxymethyl: 230 ± 2, -148 ± 1
2-furyl: 229 ± 3, -156 ± 2